Calculated reaction path (electronic energies, gas phase; ±0.5 kcal/mol)

N#C[C@]1(Cl)N[C@@H]1F → N#C[C-](Cl)/[NH+]=C/F (ring opening)

Reactant (Å):
N 0.94 -2.44 0.01
C 0.29 -1.49 -0.05
C -0.51 -0.29 -0.15
Cl -2.21 -0.60 -0.37
N 0.04 0.86 -0.87
C -0.03 0.92 0.56
F 1.12 0.82 1.26
H 0.98 0.67 -1.20
H -0.73 1.62 1.00

Transition state (Å), 31.7 kcal/mol above it:
N 0.55 -2.59 0.50
C 0.04 -1.62 0.11
C -0.60 -0.46 -0.37
Cl -2.19 -0.63 -1.02
N 0.09 0.70 -0.60
C 0.36 1.04 0.65
F 1.61 1.28 1.01
H 0.40 1.10 -1.48
H -0.39 1.25 1.40

Product (Å), at 19.9 kcal/mol:
N -0.59 -2.26 1.35
C -0.66 -1.51 0.46
C -0.65 -0.58 -0.58
Cl -1.90 -0.53 -1.76
N 0.09 0.55 -0.43
C 0.84 0.94 0.59
F 1.68 1.94 0.33
H 0.06 1.19 -1.21
H 1.02 0.33 1.45

Changing bonds at start, saddle and product (Å; atoms numbered as listed): C3-C6 1.48, 2.05, 2.42